Calculated barriers for different R in [R]NC(=O)NC(=O)O ([1,3] hydrogen shift) (gas phase, electronic energies; closed-shell steps only; lowest routes found; ±0.7 kcal/mol)

R = fluoro: O=C(O)NC(=O)NF → O=C(O)N/C(O)=N\F

| R | barrier (kcal/mol) | reaction energy (kcal/mol) |
|---|---|---|
| fluoro | 46.0 | +6.0 |
| cyclopropyl | 54.5 | +22.2 |
| 2-hydroxyethyl | 59.0 | +20.3 |
| H | 57.5 | +16.9 |
| dimethylamino | 49.4 | +16.1 |
| formyl | 42.9 | +13.9 |
| trifluoromethyl | 46.5 | +12.5 |
| acetoxy | 51.7 | +16.9 |